Partners for CC(=O)OC1=CC(=O)NC1=O: lowest calculated barriers found (electronic energies, gas phase; relative to separate molecules; machine-learned potential, ±1 kcal/mol)

barrier and reaction energy in kcal/mol
dimethylborane → CB(C)C1(OC(C)=O)CC(=O)NC1=O   10   -38
formonitrile oxide → CC(=O)O[C@]12C=NO[C@H]1C(=O)NC2=O   14   -42
formic acid → CC(=O)OC1=CC(O)(OC=O)NC1=O   16   3
pyrrole → CC(=O)O[C@]12C(=O)NC(=O)[C@H]1[C@H]1C=C[C@@H]2N1   19   -9
phosphoric acid → CC(=O)OC1(OP(=O)(O)O)CC(=O)NC1=O   20   -18
phosphaethene → CPOC1=NC(=O)C=C1OC(C)=O   25   -14
vinyl alcohol → CC(=O)O[C@H]1C(=O)NC(=O)[C@@H]1CC=O   29   -35
hydrazine → CC(=O)OC1(NN)CC(=O)NC1=O   34   -27